Dissociation, calculated (gas phase, electronic energies; products in contact; machine-learned potential)

(barrier, reaction energy; eV)
C/C(=N\S)NO/C(N)=C(\O)F | CC(=N)N=[SH+].N/C([O-])=C(/O)F | 0.80 ± 0.03 | -0.24 ± 0.09
C=C(CN)NC(N)S | C=C(CN)NC=[NH2+].[SH-] | 1.35 ± 0.02 | 0.45 ± 0.02
CCNC(Br)(C=O)CCO | CC/[NH+]=C(/C=O)CCO.[Br-] | 0.57 ± 0.03 | 0.24 ± 0.03
CNC(C)(Br)/C(S)=C\S | C/[NH+]=C(C)\C(S)=C/S.[Br-] | 0.69 ± 0.03 | 0.21 ± 0.03
CCNC(Br)(C=O)CCO | CC/[NH+]=C(\C=O)CCO.[Br-] | 0.83 ± 0.03 | 0.37 ± 0.03
C[C@](O)(F)C[C@](N)(O)Br | CC(O)(F)CC(=[NH2+])O.[Br-] | 0.51 ± 0.03 | -0.47 ± 0.03
CC(C)/C(N)=C(/O)CBr | C=C(O)C(=[NH2+])C(C)C.[Br-] | 0.64 ± 0.03 | 0.59 ± 0.03